Calculated relative energies of isomers, kcal/mol (gas phase, no zero-point energy; best shapes found; from a machine-learned potential)

| isomer | energy |
|---|---|
| C/C=C/N=C/C(=N)CC | 0 |
| C=C/C=N/C=C(/N)CC | 2 ± 1 |
| C=C/C=N/CC(=N)CC | 5 ± 1 |
| C=CC1NC/C(=C/C)N1 | 5 ± 1 |
| C=C=CNCC(=N)CC | 24 ± 1 |

| isomer | energy |
|---|---|
| FB[C@@H]1C[C@@H](CS)C1=S | 0 |
| FBC1=C(S)C(CS)C1 | 0 |
| B[C@@H]1C[C@H]2CS[C@]21SF | 67 ± 1 |
| BC1=C(SF)C(CS)C1 | 67 ± 1 |

| isomer | energy |
|---|---|
| CSC1CC(C)=CS1 | 0 |
| CSC/C=C(/C)C=S | 17 ± 1 |
| CS[C@@H]1C[C@@]1(C)C=S | 23 ± 1 |
| CC1(C)[CH-][S+]2SC2C1 | 25 ± 1 |
| CSC1C=C(C)[CH-][SH+]1 | 55 ± 1 |

| isomer | energy |
|---|---|
| C=C1CC=C1C=S | 0 |
| C=C1C=C/C1=C\S | 4 ± 1 |
| C=C=C(C=C)C=S | 5 ± 1 |
| CC1=CC=C1C=S | 25 ± 2 |
| C[C@@]12C[C@H]1C2=C=S | 30 ± 1 |

| isomer | energy |
|---|---|
| C[C@H]1CN(C)C=C[C@H]1N | 0 |
| C#C[C@@H](N)[C@@H](C)CNC | 35 ± 1 |
| C=C1N[C@H]1[C@@H](C)CNC | 41 ± 1 |

| isomer | energy |
|---|---|
| COC1(F)CSCO1 | 0 |
| COCC(F)SC=O | 14 ± 1 |
| CO[C@@H]1OCS[C@@H]1F | 15 ± 1 |
| C=[O+][C@@H](OC)[C@@H](F)[S-] | 84 ± 2 |